Calculated relative energies of isomers, kcal/mol (electronic energies, gas phase; best shapes found; ±0.6 kcal/mol)

C=C1C=CCNC1N  0.0
N[C@H]1NCC[C@H]2C=C12  43.4
N=CC1=CC1CCN  47.5

O=C(F)OCCCO  0.0
O[C@H]1CCO[C@@]1(O)F  1.4
O=C(F)C(O)CCO  2.3

C[C@@H]1CC[C@](F)([C@H](C)N)C1  0.0
CC[C@H]1C[C@](C)(F)[C@H](C)N1  2.6
C/C=C/C[C@](C)(F)[C@H](C)N  15.0

Fc1ccc(CPC(F)F)cc1  0.0
FC=[PH](F)Cc1ccc(F)cc1  10.7
FC1=CCC2(C=C1)CP2C(F)F  29.9

O/N=C1/C=C(S)CCO1  0.0
OCCC(=S)C=C=NO  30.1
OCCC(S)=C=C=NO  45.9
ON=C=CC1(S)CCO1  47.1
O=NC=C=C(S)CCO  50.2

C/N=C/CC(C)(C)F  0.0
CN/C=C/C(C)(C)F  4.1
C=[NH+][CH-]CC(C)(C)F  32.9